Isomers, calculated energies in kcal/mol (gas phase, no zero-point energy; best shapes found; machine-learned potential, ±0.6 kcal/mol)

isomer,energy
FCc1ccccn1,0.0
F/C=C1\C=CC=CN1,26.4
F/C=C1\C=CCC=N1,27.2
C=C1C=CC(F)C=N1,27.9
[C-]#[N+]/C(=C\C=C)CF,50.4
FCC1=NC=C=CC1,76.4

isomer,energy
OCc1ccccn1,0.0
O/C=C1/C=CCC=N1,20.1
O=CC1C=CC=CN1,25.6
OCC1=NC=C=CC1,74.7